Isomers by computed energy, kcal/mol (electronic energies, gas phase; best shapes found)

| isomer | energy |
|---|---|
| CC(=O)C=C1CC1 | 0.0 |
| C=CC(O)C1=CC1 | 36.6 ± 0.3 |
| C[C@@H]1O[C@H]1C1=CC1 | 41.9 ± 0.3 |
| C/C=[O+]\[CH-]C1=CC1 | 77.5 ± 0.3 |

---

| isomer | energy |
|---|---|
| CC1=C(C)/C(=C(/C)F)CC1 | 0.0 |
| CC1=C(C)/C(=C(\C)F)CC1 | 1.5 ± 0.7 |
| C=C(C)/C(C)=C1\CC1(C)F | 38.1 ± 0.7 |